Computed activation energies (electronic energies, gas phase; machine-learned potential, ±0.5 kcal/mol)

**CN/C(C)=N/C=O**

| product | barrier (kcal/mol) | kind |
|---|---|---|
| C=C(/N=C\O)NC | 30 | [1,5] hydrogen shift |
| C/N=C(\C)NC=O | 39 | [1,3] hydrogen shift |